Addition, calculated (electronic energies, gas phase; relative to separate molecules; closed-shell steps only; machine-learned potential)

(reaction energy; kJ/mol)
- C=C1NC1(N)S.N=C1CNN1S → C[C@]1(SN2NCC2=N)N[C@]1(N)S: -158 ± 4
- C#CC1CCC1.C1=NN[SiH2]C1 → C=C(C1CCC1)N1C=C[SiH2]N1: -116 ± 3
- C=CSC#CC.ONC#CCl → C=CS/C(=C\C)C(Cl)=C=NO: -254 ± 3
- O=C=O.O=CO → O=C(O)C(=O)O: 44 ± 1
- N#CNOCO.OC1=C(F)C1O → N=C(NOCO)[C@]1(F)C(=O)[C@H]1O: -154 ± 4
- C=CC(C)C=C.CC1C=CPS1 → C=C/C(C)=C/C[C@H]1C[C@H](C)SP1: -130 ± 4
- O=C=O.Oc1ccccc1 → O=C(O)Oc1ccccc1: 28 ± 2
- C=C1CC1(C)Cl.CN(C)C1=CC1 → CN(C)C1=C[C@H]1[C@]1(C)C[C@]1(C)Cl: -166 ± 4
- C=C1CCPO1.FC(Br)C1=CC1 → FC(Br)C1(CC2=CCPO2)CC1: -235 ± 4
- CC1CC(Br)=N1.N=C=CC1CO1 → CC1=N[C@](Br)([C@H](C=N)[C@H]2CO2)C1: -133 ± 4
- BC.O=C=O → BCC(=O)O: 21 ± 2
- B.O=C=O → BOC=O: -103 ± 1
- C=CC1CN1O.ClCC12C=C1C2 → ON1C[C@H]1CC[C@H]1C2=C[C@]21CCl: -94 ± 4
- C1CS[SiH2]1.N=C=CCC=O → N=C=CCCO[SiH]1CCS1: -206 ± 3
- CO.O=C=O → O=COCO: 44 ± 1